Calculated barriers (electronic energies, gas phase; relative to separate molecules; closed-shell steps only)

reactant: C#CC.c1ccoc1
product: CC1=C[C@H]2C=C[C@@H]1O2
barrier: 1.27 ± 0.01 eV

reactant: C#CC.c1ccoc1
product: C=C=CC1C=COC1
barrier: 1.95 ± 0.02 eV

reactant: C#CC.c1ccoc1
product: C=C(C)C1C=C=CO1
barrier: 3.99 ± 0.02 eV

reactant: C#CC#CC.c1ccoc1
product: CC=C=C=Cc1ccoc1
barrier: 2.62 ± 0.02 eV

reactant: C#CC#CC.c1ccoc1
product: CC1=C=C=C[C@H]2OC=C[C@H]12
barrier: 3.06 ± 0.09 eV

reactant: C#CC#CC.c1ccoc1
product: C=C(C#CC)c1ccoc1
barrier: 3.51 ± 0.02 eV